Computed reactions, easiest found (gas phase, no zero-point energy; reactants and products apart; closed-shell steps only)

**C#COS/C=C(\C)NC**
1. CNC(C)(C=S)C=C=O; activation energy 2.0 ± 0.7 kcal/mol, reaction energy -38.0 ± 0.6 kcal/mol

* * *

**C=C(CP(Br)NC)OCO**
1. C=O.CNP(Br)CC(C)=O; activation energy 31.9 ± 0.7 kcal/mol, reaction energy +5.2 ± 0.7 kcal/mol
2. C=C(O)CP(Br)NC.C=O; activation energy 52.4 ± 0.7 kcal/mol, reaction energy +17.9 ± 0.7 kcal/mol

* * *

**CSSC#CBr.FC1=CONC1**
1. CSS/C(=C\Br)C1ONC=C1F; activation energy 32.0 ± 0.9 kcal/mol, reaction energy -47.1 ± 0.8 kcal/mol

* * *

**CS/C(=C(/C)N)C(C)SC**
1. C/C=C(\SC)C(C)N.C=S; activation energy 47.5 ± 0.7 kcal/mol, reaction energy +34.4 ± 0.7 kcal/mol
2. C=C/C(SC)=C(\C)N.CS; activation energy 52.9 ± 0.7 kcal/mol, reaction energy +21.4 ± 0.7 kcal/mol
3. C=C(N)/C(=C\C)SC.CS; activation energy 57.4 ± 0.7 kcal/mol, reaction energy +24.8 ± 0.7 kcal/mol
4. C=S.CC/C(SC)=C(\C)N; activation energy 58.2 ± 2.1 kcal/mol, reaction energy +27.8 ± 0.7 kcal/mol
5. CS.CSC(C)=C=C(C)N; activation energy 84.9 ± 0.7 kcal/mol, reaction energy +35.7 ± 0.7 kcal/mol

* * *

**CC(CCl)/C(O)=C\NCS**
1. CC(CCl)/C(O)=C\[NH2+]C[S-]; activation energy 35.9 ± 0.7 kcal/mol, reaction energy +23.9 ± 0.7 kcal/mol
2. C[C@H](CCl)[C@H](O)/C=[NH+]/C[S-]; activation energy 41.0 ± 0.7 kcal/mol, reaction energy +19.8 ± 0.7 kcal/mol

* * *

**CNC(C)/C=C(/C)NO**
1. CN/C(C)=C/C(C)=N.O; activation energy 47.5 ± 2.1 kcal/mol, reaction energy -35.8 ± 0.6 kcal/mol